Computed reactant, transition state and product (gas phase, electronic energies; from a machine-learned potential, ±0.6 kcal/mol)

CC1CSC(O)=C1OC=O → C[C@H]1CSC(=O)[C@]12O[C@H]2O

18
reactant, positions in Å
C 1.29 -1.14 0.72
C -0.18 -0.74 0.68
C -0.59 0.08 1.91
S -2.03 1.10 1.45
C -1.51 1.04 -0.22
O -2.15 1.84 -1.10
C -0.56 0.14 -0.47
O -0.18 -0.14 -1.78
C 0.99 0.43 -2.19
O 1.43 0.26 -3.28
H 1.56 -1.70 -0.18
H 1.49 -1.78 1.58
H 1.93 -0.26 0.78
H -0.79 -1.65 0.63
H -0.85 -0.54 2.76
H 0.22 0.76 2.18
H -1.92 1.54 -1.98
H 1.45 1.05 -1.41

18
transition state, 21 kcal/mol above the reactant
C 1.32 -1.16 0.89
C -0.13 -0.75 0.72
C -0.59 0.23 1.81
S -1.94 1.26 1.13
C -1.45 0.91 -0.50
O -1.89 1.57 -1.50
C -0.43 -0.05 -0.57
O -0.18 -0.69 -1.81
C 0.58 0.46 -1.91
O 0.19 1.41 -2.64
H 1.63 -1.81 0.08
H 1.46 -1.70 1.83
H 1.97 -0.28 0.90
H -0.76 -1.65 0.76
H -0.95 -0.27 2.70
H 0.22 0.90 2.07
H -1.05 1.55 -2.25
H 1.62 0.36 -1.62

18
product, -2 kcal/mol relative to the reactant
C 1.31 -1.13 0.87
C -0.13 -0.67 0.70
C -0.56 0.30 1.80
S -2.04 1.17 1.20
C -1.62 0.92 -0.49
O -2.19 1.42 -1.43
C -0.42 0.02 -0.60
O -0.32 -0.74 -1.81
C 0.55 0.36 -1.68
O 0.38 1.41 -2.52
H 1.60 -1.79 0.05
H 1.43 -1.68 1.80
H 1.99 -0.28 0.88
H -0.79 -1.54 0.73
H -0.81 -0.22 2.72
H 0.21 1.03 2.00
H -0.57 1.60 -2.57
H 1.59 0.11 -1.56

Changing bonds at start, saddle and product (Å; atoms numbered as listed): O6–H17 0.96, 1.13, 1.99; C7–C9 2.33, 1.76, 1.48; O10–H17 3.81, 1.30, 0.97


CC1=[BH-]C/1=[S+]/C(C)C → C/C=[BH-]/C#[S+].C=CC (loss of propene)

19
reactant, positions in Å
C 0.42 2.15 -0.18
C 1.46 1.12 -0.39
C 1.67 -0.23 -0.34
S 1.07 -1.80 -0.08
C -0.71 -1.60 0.26
C -0.96 -0.78 1.52
C -1.46 -1.08 -0.95
B 2.81 0.65 -0.67
H -0.57 1.82 -0.49
H 0.36 2.40 0.88
H 0.66 3.06 -0.72
H -1.01 -2.63 0.45
H -2.03 -0.75 1.73
H -0.61 0.24 1.40
H -0.45 -1.22 2.38
H -1.11 -0.08 -1.22
H -1.32 -1.73 -1.81
H -2.53 -1.01 -0.73
H 3.95 0.80 -0.95

19
transition state, 68 kcal/mol above the reactant
C 0.39 2.13 -0.47
C 1.27 0.97 -0.08
C 1.72 -0.29 -0.69
S 0.94 -1.52 -1.41
C -0.86 -1.54 0.47
C -0.59 -0.50 1.33
C -2.05 -1.53 -0.44
B 2.70 0.58 0.02
H -0.53 1.78 -0.94
H 0.12 2.72 0.41
H 0.91 2.78 -1.16
H -0.39 -2.50 0.66
H -1.27 0.34 1.37
H 0.52 0.26 0.65
H 0.02 -0.68 2.20
H -2.27 -0.52 -0.79
H -1.91 -2.17 -1.30
H -2.92 -1.89 0.11
H 3.83 0.90 0.14

19
product, 35 kcal/mol relative to the reactant
C 1.00 2.85 -0.10
C 1.03 1.41 -0.47
C 1.84 -0.71 -1.37
S 1.50 -2.20 -1.52
C -1.22 -1.95 0.98
C -0.96 -0.89 1.75
C -2.18 -1.96 -0.16
B 2.12 0.72 -1.19
H 0.16 3.36 -0.59
H 0.85 2.97 0.98
H 1.92 3.36 -0.38
H -0.70 -2.88 1.18
H -1.46 0.05 1.58
H 0.15 0.85 -0.17
H -0.25 -0.94 2.55
H -2.64 -0.98 -0.29
H -1.69 -2.23 -1.09
H -2.98 -2.69 0.00
H 3.13 1.20 -1.59

Bond lengths, start to saddle to product (Å; atoms in order): C2–C3 1.37, 1.47, 2.45; S4–C5 1.82, 2.60, 3.71; C6–H14 1.09, 1.50, 2.81; C2–H14 2.87, 1.26, 1.09